Loss of water: 10 computed examples (gas phase, electronic energies; products apart; closed-shell steps only; machine-learned potential)

(barrier, reaction energy; kcal/mol)
CN(C#N)C(O)(S)CN | CN(C#N)C(=S)CN.O | 42.1 ± 0.7 | 4.9 ± 0.6
CNSC(=C=N)CO | C=C(C#N)SNC.O | 45.5 ± 0.6 | -11.4 ± 0.6
CCC1=C(F)CNC1O | CCC1=C(F)CN=C1.O | 47.4 ± 0.7 | 6.9 ± 0.6
CC(=N)C(O)/C(C=O)=N\O | CC(=N)/C=C(/C=O)N=O.O | 49.9 ± 0.7 | 31.1 ± 2.1
O=C1CCCC1O | O.O=C1C=CCC1 | 72.6 ± 0.3 | 8.1 ± 0.3
CC(=O)O[C@@H]1CC[C@H](O)C1=O | CC(=O)OC1CC=CC1=O.O | 73.8 ± 0.4 | 7.7 ± 0.4
CO[C@@H]1CC[C@@H](O)C1=O | COC1CC=CC1=O.O | 75.0 ± 0.4 | 8.4 ± 0.4
C=C(C)[C@H]1C[C@@H](O)C1 | C=C(C)C1C=CC1.O | 75.1 ± 0.3 | 18.9 ± 0.3
C[Si](C)(Cl)CCC(=O)O | C[Si](C)(Cl)CC=C=O.O | 81.5 ± 0.6 | 38.4 ± 0.6
C=C[C@@](O)(CC)[C@H](C)N | C=C=C(CC)C(C)N.O | 84.5 ± 0.6 | 26.5 ± 0.6